Calculated barriers for different R in [R]CC(=O)C=C(O)S ([1,5] hydrogen shift) (electronic energies, gas phase; lowest routes found; ±0.6 kcal/mol)

R = 2-furyl: O=C(/C=C(\O)S)Cc1ccco1 → O=C(S)/C=C(\O)Cc1ccco1

| R | barrier (kcal/mol) | reaction energy (kcal/mol) |
|---|---|---|
| H | 1.2 | -5.8 |
| bromo | 1.7 | -4.8 |
| cyclobutyl | 1.5 | -5.9 |
| methoxy | 1.3 | -4.8 |
| 2-furyl | 2.1 | -5.7 |
| formyl | 1.7 | -5.0 |
| nitro | 2.0 | -3.2 |